Computed reactant, transition state and product (electronic energies, gas phase; ±0.7 kcal/mol)

CC1=C=C(O)C(C)=NC1 → CC1=CC(=O)C(C)=NC1 ([1,3] hydrogen shift)

Start (Å)
C 2.6 0.8 0.5
C 1.4 -0.0 0.4
C 1.0 -0.7 -0.7
C -0.3 -0.9 -1.0
O -0.9 -1.9 -1.7
C -1.3 -0.0 -0.3
C -2.6 0.3 -0.8
N -1.0 0.4 0.9
C 0.4 0.1 1.5
H 2.4 1.9 0.6
H 3.3 0.7 -0.4
H 3.2 0.5 1.4
H -0.2 -2.5 -1.9
H -3.3 0.8 -0.1
H -3.1 -0.7 -1.1
H -2.5 0.9 -1.7
H 0.6 0.9 2.1
H 0.3 -0.8 2.1

Saddle point (Å), 19 kcal/mol above the start
C 2.8 0.2 0.6
C 1.4 0.1 0.2
C 0.9 -0.5 -0.9
C -0.5 -0.6 -1.1
O -0.7 -1.1 -2.2
C -1.5 -0.0 -0.2
C -2.9 -0.1 -0.5
N -1.1 0.5 0.9
C 0.4 0.6 1.2
H 3.0 1.3 0.7
H 3.4 -0.2 -0.2
H 3.0 -0.3 1.6
H 0.5 -1.2 -2.3
H -3.5 0.3 0.3
H -3.2 -1.2 -0.6
H -3.1 0.4 -1.4
H 0.6 1.7 1.4
H 0.5 0.1 2.2

Product (Å), -53 kcal/mol from the start
C 2.7 0.2 0.5
C 1.3 0.0 0.2
C 0.9 -0.5 -0.9
C -0.6 -0.6 -1.2
O -1.0 -1.2 -2.2
C -1.5 -0.0 -0.2
C -3.0 -0.1 -0.5
N -1.1 0.5 0.9
C 0.3 0.6 1.2
H 3.0 1.2 0.6
H 3.4 -0.3 -0.3
H 3.0 -0.3 1.5
H 1.5 -0.9 -1.7
H -3.5 0.3 0.3
H -3.3 -1.2 -0.6
H -3.2 0.4 -1.4
H 0.6 1.6 1.4
H 0.5 0.1 2.1

Bond lengths, start to saddle to product (Å; atoms in order): O5–H13 0.96, 1.22, 2.62; C3–H13 2.46, 1.56, 1.08


OC12C=NCCC1=CCC2 → C1=NCCC2=CCC=C12.O (loss of water)

Start (Å)
O -1.2 1.4 -0.5
C 0.1 0.7 -0.3
C 0.6 0.3 -1.6
N 0.2 -0.8 -2.3
C -0.8 -1.6 -1.6
C -0.6 -1.8 -0.1
C -0.2 -0.5 0.6
C 0.1 -0.2 1.8
C 0.6 1.2 2.0
C 0.9 1.6 0.6
H -1.8 0.9 -0.9
H 1.4 0.9 -2.1
H -0.9 -2.5 -2.1
H -1.8 -1.1 -1.8
H 0.2 -2.5 0.0
H -1.5 -2.2 0.3
H -0.0 -0.9 2.7
H 1.5 1.2 2.6
H -0.1 1.8 2.4
H 0.8 2.6 0.4
H 2.0 1.4 0.3

Saddle point (Å), 58 kcal/mol above the start
O -1.3 1.5 -0.7
C 0.6 0.4 -0.2
C 0.9 0.0 -1.6
N 0.3 -0.9 -2.2
C -0.8 -1.6 -1.5
C -0.5 -1.9 -0.1
C -0.0 -0.7 0.6
C 0.0 -0.2 1.9
C 0.7 1.1 2.0
C 0.9 1.5 0.5
H -2.1 1.8 -1.2
H 1.7 0.6 -2.1
H -1.0 -2.5 -2.1
H -1.6 -0.9 -1.6
H 0.3 -2.7 0.0
H -1.4 -2.3 0.4
H -0.4 -0.8 2.7
H 1.6 1.1 2.5
H 0.0 1.8 2.6
H -0.2 2.1 0.1
H 1.7 2.2 0.3

Product (Å), -2 kcal/mol from the start
O -2.3 1.5 -0.3
C 0.9 0.3 -0.2
C 1.1 0.1 -1.6
N 0.4 -0.8 -2.3
C -0.6 -1.5 -1.6
C -0.3 -1.9 -0.1
C 0.1 -0.7 0.6
C 0.0 -0.2 1.9
C 0.8 1.1 2.0
C 1.3 1.3 0.6
H -2.3 2.3 -0.8
H 1.8 0.6 -2.2
H -0.9 -2.4 -2.1
H -1.5 -0.9 -1.6
H 0.5 -2.6 -0.1
H -1.2 -2.3 0.4
H -0.5 -0.7 2.7
H 1.6 1.1 2.7
H 0.1 1.9 2.3
H -1.4 1.3 -0.1
H 1.8 2.2 0.3

Changing bonds at start, saddle and product (Å; atoms numbered as listed): O1–C2 1.44, 2.22, 3.40; C10–H20 1.09, 1.21, 2.71; O1–H20 2.43, 1.46, 0.96